Calculated relative energies of isomers, eV (gas phase, electronic energies; best shapes found)

isomer,energy
CSC(O)N=S,0.00
CS/C(S)=N\O,0.11 ± 0.09
CSC(S)N=O,0.87 ± 0.09
CSC1SN1O,1.07 ± 0.09